Computed reactions, easiest found (gas phase, no zero-point energy; products apart; closed-shell steps only; ±3 kJ/mol)

From C[C@@H]1C[C@@](C)(O)C(NN)=N1

| product | reaction energy (kJ/mol) | barrier (kJ/mol) | kind |
|---|---|---|---|
| CC1=CC(C)N=C1NN.O | 39 | 284 | loss of water |
| CC(=O)/C(=N\C(C)C)NN | 47 | 359 |  |

---

From CNN1CC(=O)C(C)C1

| product | reaction energy (kJ/mol) | barrier (kJ/mol) | kind |
|---|---|---|---|
| CC1CN=CC1=O.CN | -40 | 232 | loss of methylamine |
| C=N.CC1CNCC1=O | -12 | 293 |  |
| CNN1CC(C)=C(O)C1 | 41 | 325 | [1,3] hydrogen shift |
| CNN1C=C(O)C(C)C1 | 42 | 326 | [1,3] hydrogen shift |